Easiest reactions found, calculated (electronic energies, gas phase; reactants and products apart; closed-shell steps only)

From CC1(BCF)CCCO1

| product | barrier (kcal/mol) | reaction energy (kcal/mol) | kind |
|---|---|---|---|
| CC1=[O+]CCC[BH-]1CF | 12.3 ± 0.6 | 4.0 ± 0.6 | [1,2] shift of a group |
| CC1=[O+]CCC1[BH2-]CF | 27.9 ± 0.7 | 9.9 ± 0.6 |  |
| C=C(BCF)CCCO | 61.5 ± 0.7 | 5.4 ± 0.6 |  |
| C=CCC(C)(O)BCF | 83.3 ± 0.6 | 8.8 ± 0.6 |  |
| C/C(BCF)=C\CCO | 83.5 ± 0.7 | 4.4 ± 0.6 |  |

From NC/C=C(\N)[SiH3]

| product | barrier (kcal/mol) | reaction energy (kcal/mol) | kind |
|---|---|---|---|
| C=CC(=N)[SiH3].N | 37.5 ± 0.4 | 14.9 ± 0.4 | loss of ammonia |
| CN.N=C=C[SiH3] | 104.5 ± 0.4 | 24.1 ± 0.4 | loss of methylamine |

From NC1=CC(=C=O)B(O)CC1

| product | barrier (kcal/mol) | reaction energy (kcal/mol) | kind |
|---|---|---|---|
| NC12C=C(B(O)CC1)C2=O | 65.0 ± 0.8 | 53.4 ± 0.8 | ring closure (ring of 4) |
| N=C1CCB(O)C(=C=O)C1 | 65.2 ± 0.7 | 0.8 ± 0.7 | [1,3] hydrogen shift |
| [NH2+]=C1CCB([O-])C(=C=O)C1 | 73.3 ± 0.8 | 49.4 ± 0.7 | [1,4] hydrogen shift |

From N#CCC1([O-])C=CC(=O)C(CF)=C1

| product | barrier (kcal/mol) | reaction energy (kcal/mol) | kind |
|---|---|---|---|
| N#CCC1C(=O)C=CC([O-])=C1CF | 9.2 ± 1.0 | -15.9 ± 0.9 | [1,2] shift of a group |

From C=C(S)/C(=C\CC)SC

| product | barrier (kcal/mol) | reaction energy (kcal/mol) | kind |
|---|---|---|---|
| CCC1CC(S)=C1SC | 40.0 ± 0.6 | 3.8 ± 0.6 | ring closure (ring of 4) |
| CC/C=C(/SC)C(C)=S | 56.5 ± 0.6 | -3.0 ± 0.6 | [1,3] hydrogen shift |
| C/C=C/C(SC)=C(/C)S | 62.8 ± 0.6 | -3.1 ± 0.6 | [1,5] hydrogen shift |
| C=C=C(/C=C\C)SC.S | 67.2 ± 0.7 | 33.6 ± 0.7 | loss of hydrogen sulfide |

From C1=[NH+][CH-]CP1.CCCOCN

| product | barrier (kcal/mol) | reaction energy (kcal/mol) | kind |
|---|---|---|---|
| C1=NCPC1.CCCOCN | 28.9 ± 0.8 | -31.9 ± 0.8 | hydrogen shift, carried by another molecule |
| C1=NCCP1.CCCOCN | 33.9 ± 0.8 | -29.9 ± 0.8 | hydrogen shift, carried by another molecule |

From CCB(C)/C(=N/C)C(N)OC

| product | barrier (kcal/mol) | reaction energy (kcal/mol) | kind |
|---|---|---|---|
| C=N/C(=C\OC)B(C)CC.N | 46.8 ± 0.8 | 10.7 ± 0.8 | loss of ammonia |

From C=C(C)N(C)C(C)CC

| product | barrier (kcal/mol) | reaction energy (kcal/mol) | kind |
|---|---|---|---|
| [CH-]=C(C)[NH+](C)C(C)CC | 69.8 ± 0.6 | 64.2 ± 0.6 | [1,3] hydrogen shift |
| CC1CCC(C)(C)N1C | 79.4 ± 0.6 | -15.2 ± 0.6 |  |

From CC1(O)NCO/C1=N\O

| product | barrier (kcal/mol) | reaction energy (kcal/mol) | kind |
|---|---|---|---|
| CC(=O)/C(=N/O)OCN | 45.4 ± 0.6 | 4.7 ± 0.6 |  |
| CC1=NCO/C1=N\O.O | 51.2 ± 0.6 | 2.0 ± 0.6 | loss of water |
| CC(=O)NCO/C=N\O | 65.3 ± 0.6 | -7.1 ± 0.6 |  |
| CC1=C(N=O)OCN1.O | 65.8 ± 0.6 | 31.4 ± 0.6 | loss of water |

From CC1=C[C@@H](C)[C@@H]2O[C@H]12

| product | barrier (kcal/mol) | reaction energy (kcal/mol) | kind |
|---|---|---|---|
| C/C=C/C(C)=C\C=O | 41.3 ± 0.3 | -9.9 ± 0.3 |  |
| CC1=CC(O)C(C)=C1 | 57.6 ± 2.1 | -14.0 ± 0.3 |  |
| CC1=CC(C)CC1=O | 60.8 ± 2.0 | -32.7 ± 0.3 |  |
| CC1=COC=C(C)C1 | 63.8 ± 0.4 | -13.6 ± 0.3 |  |

From C=C=C1NCCN1C

| product | barrier (kcal/mol) | reaction energy (kcal/mol) | kind |
|---|---|---|---|
| C=CC1=NCCN1C | 43.5 ± 0.6 | -26.3 ± 0.6 | [1,3] hydrogen shift |
| C=C=C=NCCNC | 69.2 ± 0.6 | 21.7 ± 0.6 |  |
| C=C[C-]1NCC=[N+]1C | 72.1 ± 0.6 | 10.6 ± 0.7 | [1,4] hydrogen shift |
| C=C=C(N=C)N(C)C | 114.5 ± 0.6 | 16.1 ± 0.6 |  |

From C[Si@@H]1CC[C@@](C)(CC[SiH3])C1

| product | barrier (kcal/mol) | reaction energy (kcal/mol) | kind |
|---|---|---|---|
| C=C[C@]1(C)CC[Si@@H](C)C1.[SiH4] | 81.6 ± 0.7 | 30.0 ± 0.7 |  |
| C=[SiH]CCC(C)(C)CC[SiH3] | 94.3 ± 0.7 | 45.4 ± 0.7 |  |
| CCC(C)(/C=[SiH]/C)CC[SiH3] | 100.2 ± 0.7 | 42.7 ± 0.7 |  |
| C/[SiH]=C/CC(C)(C)CC[SiH3] | 101.8 ± 0.7 | 42.1 ± 0.7 |  |
| C/C(=C/C[SiH3])CC[SiH](C)C | 102.4 ± 0.7 | 11.0 ± 0.7 |  |